Lowest calculated barriers found (gas phase, no zero-point energy; relative to separate molecules; products apart, ions in contact; closed-shell steps only)

Start: S=C=NCC1CCC1.[CH2-][S+](C)C

| product | reaction energy (kJ/mol) | barrier (kJ/mol) | kind |
|---|---|---|---|
| C=C1CCC1.C[S+](C)C.N#C[S-] | -60 ± 4 | 273 ± 4 |  |

---

Start: C/C=C/C(=O)C(=O)Cl

| product | reaction energy (kJ/mol) | barrier (kJ/mol) | kind |
|---|---|---|---|
| CC=C=C(O)C(=O)Cl | 78 ± 2 | 314 ± 2 | [1,3] hydrogen shift |
| C=CC=C=O.O=CCl | 118 ± 2 | 323 ± 9 |  |
| C=C/C=C(/O)C(=O)Cl | 26 ± 2 | 356 ± 2 | [1,5] hydrogen shift |
| C#CC.O=C=C(O)Cl | 302 ± 2 | 369 ± 2 |  |

---

Start: CC(=O)C1=C=C(C)CN(C)O1

| product | reaction energy (kJ/mol) | barrier (kJ/mol) | kind |
|---|---|---|---|
| C=NC.CC#CC(=O)C(C)=O | -114 ± 3 | 52 ± 3 | retro-[4+2] cycloaddition |

---

Start: CSN=C1OOO1.ClC1NC=CO1

| product | reaction energy (kJ/mol) | barrier (kJ/mol) | kind |
|---|---|---|---|
| CSNC1([C@H]2C=N[C@H](Cl)O2)OOO1 | -90 ± 4 | 149 ± 4 | addition |

---

Start: C=CC(C)SC#CCCSC

| product | reaction energy (kJ/mol) | barrier (kJ/mol) | kind |
|---|---|---|---|
| C/C=C/CC(=C=S)CCSC | -56 ± 3 | 89 ± 3 | [3,3] sigmatropic shift |
| C/C=C\CC(=C=S)CCSC | -53 ± 3 | 98 ± 3 | [3,3] sigmatropic shift |
| C=CC=C.CSCCC=C=S | 47 ± 3 | 181 ± 3 | loss of butadiene |

---

Start: CC1N=CCS1.N#CC1C[SiH2]1

| product | reaction energy (kJ/mol) | barrier (kJ/mol) | kind |
|---|---|---|---|
| C[C@H]1N[C@@H](N=C=C2C[SiH2]2)CS1 | 62 ± 3 | 149 ± 3 | addition |
| CC1=N[C@H](C(=N)[C@@H]2C[SiH2]2)CS1 | -68 ± 3 | 159 ± 3 | addition |
| CC1=N[C@H](/N=C/[C@@H]2C[SiH2]2)CS1 | -46 ± 3 | 164 ± 3 | addition |
| C[C@H]1SC=CN1C(=N)[C@H]1C[SiH2]1 | -29 ± 3 | 186 ± 3 | addition |
| C[C@H]1N=C[C@H](C(=N)[C@@H]2C[SiH2]2)S1 | -41 ± 3 | 284 ± 9 | addition |

---

Start: C=C(O)C=C=N.ClN1CC=CO1

| product | reaction energy (kJ/mol) | barrier (kJ/mol) | kind |
|---|---|---|---|
| C/C(O)=C\C#N.ClC1C=CON1 | -227 ± 4 | 102 ± 4 |  |
| N=C1C=C(O)C[C@H]2ON(Cl)C[C@@H]12 | -246 ± 4 | 102 ± 4 | [4+2] cycloaddition |
| N=C=CC(=O)CC1CON(Cl)C1 | -162 ± 4 | 117 ± 4 | addition |
| N=C=C=C(O)CC1CCN(Cl)O1 | -70 ± 4 | 172 ± 4 | addition |

---

Start: C=NCC(N)(F)OC

| product | reaction energy (kJ/mol) | barrier (kJ/mol) | kind |
|---|---|---|---|
| C=NCC(=N)OC.F | 39 ± 2 | 143 ± 2 | loss of hydrogen fluoride |
| C=N/C=C(\N)OC.F | 72 ± 2 | 144 ± 2 | loss of hydrogen fluoride |
| COC1(F)CNCN1 | -21 ± 2 | 244 ± 2 |  |
| C=NCC(=N)F.CO | 84 ± 2 | 259 ± 2 | loss of methanol |
| C=NC.COC(=N)F | 71 ± 2 | 267 ± 2 |  |
| C=N[C@H](F)[C@@H](N)OC | 35 ± 2 | 325 ± 2 |  |

---

Start: CCC1(CS)C=CCO1

| product | reaction energy (kJ/mol) | barrier (kJ/mol) | kind |
|---|---|---|---|
| CC[C@]12CS[C@H]1CCO2 | -27 ± 3 | 226 ± 9 |  |
| C=C.SCC1=CCCO1 | 109 ± 3 | 270 ± 3 | loss of ethylene |
| C/C=C(\C=C/CO)CS | 54 ± 3 | 291 ± 3 |  |
| CC/C(=C/CC=O)CS | 7 ± 3 | 304 ± 3 |  |
| CC.SCc1ccco1 | 19 ± 3 | 305 ± 3 | loss of ethane |
| C=S.CCC1C=CCO1 | 129 ± 3 | 326 ± 3 |  |
| CCCC1(S)C=CCO1 | 2 ± 3 | 338 ± 3 |  |

---

Start: CC[C@H]1C(S)=NC[C@@H]1O

| product | reaction energy (kJ/mol) | barrier (kJ/mol) | kind |
|---|---|---|---|
| CC[C@H]1C(=S)NC[C@@H]1O | -46 ± 3 | 126 ± 3 | [1,3] hydrogen shift |
| C=C.OC1C=C(S)NC1 | 145 ± 3 | 265 ± 3 | loss of ethylene |
| CCC1C=CN=C1S.O | 44 ± 3 | 296 ± 3 | loss of water |
| CCCC(O)CN=C=S | -1 ± 3 | 307 ± 3 |  |
| C=N[C@H](S)[C@@H](C=O)CC | 78 ± 3 | 350 ± 3 |  |
| CCC(C=O)/C(S)=N\C | 59 ± 3 | 374 ± 3 |  |

---

Start: CCPNC.CSCO[SiH3]

| product | reaction energy (kJ/mol) | barrier (kJ/mol) | kind |
|---|---|---|---|
| C.CCPN[SiH2]OCSC | -163 ± 3 | 339 ± 3 |  |

---

Start: N=CC(Br)CO

| product | reaction energy (kJ/mol) | barrier (kJ/mol) | kind |
|---|---|---|---|
| C=O.N/C=C\Br | 82 ± 2 | 196 ± 2 | loss of formaldehyde |
| Br.N=CCC=O | 40 ± 2 | 234 ± 2 | loss of hydrogen bromide |
| Br.N=C/C=C/O | 49 ± 2 | 254 ± 2 | loss of hydrogen bromide |
| N[C@H]1OC[C@H]1Br | 30 ± 2 | 269 ± 2 |  |
| C=C(Br)C=N.O | 42 ± 2 | 273 ± 2 | loss of water |
| C=O.N=CCBr | 85 ± 2 | 402 ± 2 | loss of formaldehyde |
| C#N.OCCBr | 32 ± 2 | 428 ± 2 | loss of hydrogen cyanide |